[R][SiH2]Cl with 1-methoxybutadiene (addition): computed barriers for 11 substituents R (gas phase, no zero-point energy; relative to separate molecules; lowest routes found; machine-learned potential, ±0.8 kcal/mol)

R = methoxycarbonyl: C=C/C=C/OC.COC(=O)[SiH2]Cl → COC/C=C\C[SiH](Cl)C(=O)OC

| R | barrier relative to R = H (kcal/mol) | reaction energy (kcal/mol) |
|---|---|---|
| methoxycarbonyl | -3.5 | -25.8 |
| trifluoromethoxy | -3.0 | -27.8 |
| cyanomethyl | -2.6 | -27.2 |
| hydroxymethyl | -0.4 | -25.3 |
| trimethylsilyl | -0.1 | -26.9 |
| H | 0.0 | -26.9 |
| silyl | 0.7 | -25.5 |
| fluoro | 0.7 | -25.7 |
| dimethylamino | 2.4 | -25.0 |
| ethyl | 5.2 | -25.3 |
| isopropenyl | 6.4 | -25.8 |
(R = H: 29.1 kcal/mol)